Lowest calculated barriers found (gas phase, no zero-point energy; reactants and products apart; closed-shell steps only)

reaction, barrier, reaction energy (eV)
B=CC#C.CCCCF>>C=C=CBCCCCF,1.14 ± 0.03,-2.27 ± 0.03
B=CC#C.CCCCF>>C=C=CBC(C)CCF,1.40 ± 0.03,-2.22 ± 0.03
B=CC#C.CCCCF>>C=C=CBC(F)CCC,1.62 ± 0.03,-2.29 ± 0.03
B=CC#C.CCCCF>>B=CC(=C)C(CC)CF,3.37 ± 0.09,-1.72 ± 0.03
Cc1[nH]cnc1Br.S/C=C1/C[SiH2]1>>C[C@@]12N[C@@H](N=C1Br)[C@@]1(C[SiH2]1)[C@@H]2S,0.81 ± 0.04,-0.65 ± 0.04
Cc1[nH]cnc1Br.S/C=C1/C[SiH2]1>>C=C1NC=N[C@@]1(Br)[C@H](S)[C@@H]1C[SiH2]1,1.56 ± 0.04,-0.60 ± 0.04
Cc1[nH]cnc1Br.S/C=C1/C[SiH2]1>>CC1=C(Br)N(C2(C=S)C[SiH2]2)CN1,1.66 ± 0.04,+0.17 ± 0.04
Cc1[nH]cnc1Br.S/C=C1/C[SiH2]1>>C=C1NC=N[C@@]1(Br)[C@@]1(CS)C[SiH2]1,1.68 ± 0.04,-0.56 ± 0.04
C[C@@H](ON)[C@]1(Cl)CN1O>>CC(ON)/C(CCl)=N/O,1.92 ± 0.09,-1.04 ± 0.03
C[C@@H](ON)[C@]1(Cl)CN1O>>C=CC1(Cl)CN1O.NO,3.14 ± 0.03,+0.87 ± 0.03
C=CCN(C=C)OCC>>C=CCC/C=N\OCC,1.38 ± 0.03,-0.68 ± 0.03
C=CCN(C=C)OCC>>C=CCC/C=N/OCC,1.54 ± 0.03,-0.67 ± 0.03
C=CCN(C=C)OCC>>C=CC/N=C\C.CC=O,1.64 ± 0.03,-1.20 ± 0.03
C=CCN(C=C)OCC>>C=C/C=N/C=C.CCO,2.57 ± 0.03,-1.07 ± 0.03
C=CCN(C=C)OCC>>C=C/C=N\C=C.CCO,2.58 ± 0.03,-0.90 ± 0.03
C=CCN(C=C)OCC>>C=C=NOCC.C=CC,2.71 ± 0.03,+0.97 ± 0.03